Computed reactions, easiest found (electronic energies, gas phase; reactants and products apart; closed-shell steps only; machine-learned potential)

Start: N=CC1=NCCC1O

| product | barrier (kcal/mol) | reaction energy (kcal/mol) |
|---|---|---|
| O[C@@H]1CCN[C@]12C=N2 | 57 ± 2 | +34 ± 1 |
| N=CC1=CCC=N1.O | 73 ± 1 | +11 ± 1 |
| N=CC1=NCC=C1.O | 73 ± 1 | +12 ± 1 |
| N=C[C@@]12NCC[C@@H]1O2 | 74 ± 1 | +18 ± 1 |
| N=C=C1NCCC1O | 83 ± 1 | +25 ± 1 |
| CC/N=C(/C=N)C=O | 94 ± 1 | +18 ± 1 |


Start: CC=N.CS

| product | barrier (kcal/mol) | reaction energy (kcal/mol) |
|---|---|---|
| CSC(C)N | 29 ± 1 | -19 ± 1 |
| CCNSC | 73 ± 1 | -7 ± 1 |
| C/C=N\C.S | 73 ± 1 | +4 ± 1 |


Start: CC(=N)c1cccs1.N

| product | barrier (kcal/mol) | reaction energy (kcal/mol) |
|---|---|---|
| CC(N)(N)c1cccs1 | 49 ± 1 | -8 ± 1 |
| CC(=N)C1=CCC(N)S1 | 64 ± 1 | +5 ± 1 |
| CC(=N)[C@@H]1SC=C[C@H]1N | 64 ± 1 | +9 ± 1 |
| CC(=N)C1(N)CC=CS1 | 69 ± 1 | +6 ± 1 |
| C.N=C(N)c1cccs1 | 87 ± 1 | -3 ± 1 |